Isomers by computed energy, kcal/mol (gas phase, no zero-point energy; best shapes found; ±0.6 kcal/mol)

| isomer | energy |
|---|---|
| NSC(O)CC(=O)CO | 0.0 |
| NSC(O)/C=C(\O)CO | 11.3 |
| NSC(O)C/C(O)=C\O | 13.0 |

| isomer | energy |
|---|---|
| S=C1COCS1 | 0.0 |
| CSC(=S)C=O | 2.8 |
| C=C(S)SC=O | 3.7 |
| SC1=COCS1 | 9.2 |
| C1O[C@@H]2S[C@@H]2S1 | 11.5 |
| S=CCOC=S | 14.8 |

| isomer | energy |
|---|---|
| CC(=N)C(O)CO | 0.0 |
| C/C(=N\O)C(C)O | 25.3 |
| CC(C)(C=O)NO | 32.4 |
| C[C@@]1(NO)C[C@@H]1O | 50.9 |

| isomer | energy |
|---|---|
| CC(=O)/C(C)=C\CCl | 0.0 |
| C/C=C\C(Cl)C(C)=O | 2.2 |
| C/C(O)=C(C)\C=C\Cl | 7.4 |
| CC1=C[C@@H](Cl)[C@]1(C)O | 14.6 |
| C[C@@]12C[C@@H](Cl)[C@]1(C)O2 | 23.6 |

| isomer | energy |
|---|---|
| CN1C[C@@](C)(O)[C@](C)(O)C1 | 0.0 |
| CC(=O)C(C)(O)CN(C)C | 4.5 |
| CN(C)CC(C)(O)CC=O | 12.3 |
| CN(C)C[C@@]1(C)O[C@]1(C)O | 23.7 |

| isomer | energy |
|---|---|
| CC(=C=O)C(=O)F | 0.0 |
| COC(F)=C=C=O | 42.9 |
| COC#CC(=O)F | 48.9 |
| COC(=O)C#CF | 55.8 |

| isomer | energy |
|---|---|
| CCC/C(C#N)=C/C(N)=O | 0.0 |
| NN=C=C1CCCC(=O)C1 | 46.2 |
| CCCC1=CC(=O)/C1=N\N | 52.6 |
| CCCC(=C=NN)C=C=O | 69.4 |

| isomer | energy |
|---|---|
| C/C=C1/CSC/C1=C(\C)F | 0.0 |
| C/C=C(C=S)/C(C)=C(/C)F | 12.4 |
| C=CC(=C/S)/C(C)=C(/C)F | 12.6 |
| C=CC1(/C(C)=C(/C)F)CS1 | 15.3 |
| C=C/C(C=S)=C(\C)C(C)F | 16.0 |
| C=C/C(CS)=C(/C)C(=C)F | 19.3 |
| C=CC(C=S)/C(C)=C(/C)F | 20.2 |
| C=C(F)[C@@]1(C)[C@H](C)[C@]12CS2 | 27.9 |
| C=C[C-]([S+]=C)/C(C)=C(/C)F | 46.4 |

| isomer | energy |
|---|---|
| CC1=NC(C)CCO1 | 0.0 |
| C=C1CCOC1(C)N | 11.5 |
| C=C1OCCC1(C)N | 12.9 |
| C[C@@]12CCO[C@]1(C)N2 | 21.4 |
| C=C[C@@]1(C)N[C@@]1(C)O | 30.2 |
| CC1=NC1(C)CCO | 36.4 |
| CC1=[NH+][C-](C)OCC1 | 46.6 |

| isomer | energy |
|---|---|
| CN1SCC(=O)C=C1F | 0.0 |
| C/N=C(\F)CC(=O)C=S | 3.9 |
| CN1SC=C(O)C=C1F | 11.1 |
| C[C@@]1(F)[C@H]2C(=O)CSN21 | 11.8 |
| CN1SCC(O)=C=C1F | 41.2 |